Calculated reactions (gas phase, electronic energies; closed-shell steps only; machine-learned potential)

reaction, barrier (kcal/mol)
C=C1C(=O)C(C)CCCP1Cl>>C=CCC(C)C(=O)/C(C)=P/Cl  58 ± 1
C=C1C(=O)C(C)CCCP1Cl>>C=CCCCP(Cl)C(C)=C=O  63 ± 1
C=C1C(=O)C(C)CCCP1Cl>>C=C1C(O)=C(C)CCCP1Cl  74 ± 1
C=C1C(=O)C(C)CCCP1Cl>>C=C1P(Cl)CC[C@@H]2[C@@H](C)[C@]12O  86 ± 2
C=C1C(=O)C(C)CCCP1Cl>>C=CP(Cl)CCCC(C)=C=O  93 ± 1